Computed reactions and their energies (electronic energies, gas phase; products apart, ions in contact; closed-shell steps only)

product, reaction energy (kJ/mol)

**C/C=C/C1COC=N1**
C/C=C/C/C=N\C=O	18 ± 2
C/C=C/C(C)=N/C=O	-18 ± 2
C[C@@H]1[C@@H]2[C@@H]3CO[C@H]1N23	111 ± 2
CC1=C[C@@H]2CO[C@H]1N2	34 ± 2
C#CC.C1=NCOC1	186 ± 2
C=C[C@@H]1[C@H]2COCN12	100 ± 2

**CO/C=C(/CSN)CC(C)[SiH3]**
C=C(/C=[O+]/C)CC(C)[SiH3].N[S-]	195 ± 9
CO/C=C(/C=S)CC(C)[SiH3].N	10 ± 3
C=C(COC)CSN.C=C[SiH3]	123 ± 3
C=C(COC)CSN.CC=[SiH2]	198 ± 3
C[C@@H]([SiH3])C[C@@](C)(C=O)CSN	-60 ± 3